Calculated reaction path (gas phase, electronic energies; machine-learned potential, ±0.6 kcal/mol)

CC(=O)C(F)(S)C#CF → C[C@]1(O)S[C@@]1(F)C#CF

13
reactant, positions in Å
C -1.60 -0.30 0.65
C -0.80 0.42 -0.41
O -1.23 1.32 -1.07
C 0.63 -0.15 -0.64
F 0.42 -1.52 -0.87
S 1.47 0.61 -2.04
C 1.45 -0.01 0.56
C 2.10 0.14 1.55
F 2.80 0.30 2.60
H -1.99 -1.22 0.21
H -0.98 -0.57 1.50
H -2.42 0.34 0.95
H 0.34 1.04 -2.60

13
transition state, 31.1 kcal/mol above the reactant
C -1.79 -0.52 0.16
C -0.63 0.26 -0.31
O -0.78 1.50 -0.56
C 0.73 -0.35 -0.48
F 0.55 -1.73 -0.35
S 1.12 0.18 -2.13
C 1.63 0.09 0.58
C 2.35 0.51 1.45
F 3.14 0.95 2.34
H -1.98 -1.30 -0.58
H -1.53 -1.02 1.09
H -2.66 0.12 0.28
H 0.05 1.71 -1.12

13
product, 4.9 kcal/mol relative to the reactant
C -1.87 -0.56 -0.26
C -0.59 0.20 -0.36
O -0.73 1.46 0.17
C 0.71 -0.51 -0.21
F 0.65 -1.85 0.02
S 0.41 0.01 -1.91
C 1.79 0.11 0.52
C 2.66 0.64 1.15
F 3.59 1.21 1.80
H -1.76 -1.56 -0.68
H -2.16 -0.63 0.79
H -2.64 -0.02 -0.80
H 0.13 1.91 0.16

Changing bonds at start, saddle and product (Å; atoms numbered as listed): S6-H13 1.34, 2.12, 2.82; C2-S6 2.80, 2.53, 1.85; O3-H13 2.21, 1.02, 0.96